Calculated reactions, lowest barriers found (gas phase, electronic energies; reactants and products apart; closed-shell steps only; machine-learned potential)

Reactant: CC(=O)C(C)S.Cl/C=N/Cl
Product: C=C(O[C@@H](Cl)NCl)[C@@H](C)S
Barrier: 35.4 ± 0.7 kcal/mol
Reaction energy: 1.4 ± 0.7 kcal/mol

Reactant: CC(=O)C(C)S.Cl/C=N/Cl
Product: CC(=O)[C@@H](C)S[C@@H](Cl)NCl
Barrier: 43.9 ± 0.7 kcal/mol
Reaction energy: -15.1 ± 0.7 kcal/mol

Reactant: CC(=O)C(C)S.Cl/C=N/Cl
Product: CC(=O)C(C)S/N=C\Cl.Cl
Barrier: 50.3 ± 2.1 kcal/mol
Reaction energy: -25.6 ± 0.7 kcal/mol

---

Reactant: N/C=C(\Cl)OC(=O)F
Product: NC(C(=O)F)C(=O)Cl
Barrier: 53.2 ± 0.6 kcal/mol
Reaction energy: -13.1 ± 0.6 kcal/mol

Reactant: N/C=C(\Cl)OC(=O)F
Product: NC#CCl.O=C(O)F
Barrier: 63.8 ± 0.6 kcal/mol
Reaction energy: 36.0 ± 0.6 kcal/mol

Reactant: N/C=C(\Cl)OC(=O)F
Product: NC=C=O.O=C(F)Cl
Barrier: 66.0 ± 0.6 kcal/mol
Reaction energy: 26.1 ± 0.6 kcal/mol

Reactant: N/C=C(\Cl)OC(=O)F
Product: N/C=C(/F)Cl.O=C=O
Barrier: 73.2 ± 0.6 kcal/mol
Reaction energy: -8.7 ± 0.6 kcal/mol

Reactant: N/C=C(\Cl)OC(=O)F
Product: N=C[C@@]1(Cl)O[C@@]1(O)F
Barrier: 80.9 ± 0.6 kcal/mol
Reaction energy: 26.6 ± 0.6 kcal/mol

---

Reactant: C=C/C(N=N)=C(/N)S
Product: C/C=C(/N=N)C(N)=S
Barrier: 17.8 ± 0.6 kcal/mol
Reaction energy: -10.2 ± 0.6 kcal/mol

---

Reactant: C/C(O)=C/C=N.CCN(C)[SiH3]
Product: CCN(C)[SiH2]N/C=C\C(C)O
Barrier: 45.4 ± 0.8 kcal/mol
Reaction energy: -30.2 ± 0.8 kcal/mol

Reactant: C/C(O)=C/C=N.CCN(C)[SiH3]
Product: CCN(C)[SiH2]C(C)(O)/C=C\N
Barrier: 57.8 ± 0.8 kcal/mol
Reaction energy: -10.3 ± 0.8 kcal/mol

---

Reactant: CC#CNSC.S=NC1=C2CC21
Product: CS[NH+]=C=C(C)[C@@]12C[C@@H]1/C2=N\[S-]
Barrier: 1.0 ± 2.2 kcal/mol
Reaction energy: -37.2 ± 2.2 kcal/mol

Reactant: CC#CNSC.S=NC1=C2CC21
Product: CC#CN(SC)C1CC=C1N=S
Barrier: 8.7 ± 2.2 kcal/mol
Reaction energy: -71.8 ± 2.2 kcal/mol

---

Reactant: C=CC1(C)CN1.NC1(S)OCO1
Product: C[C@@H](SC1(N)OCO1)[C@@]1(C)CN1
Barrier: 42.0 ± 0.8 kcal/mol
Reaction energy: -26.2 ± 0.8 kcal/mol

---

Reactant: CN(C)[SiH2][C@@H]1OC(=O)[C@@H]1Br
Product: CN(C)[SiH2]/C=C\Br.O=C=O
Barrier: 38.5 ± 0.7 kcal/mol
Reaction energy: -18.2 ± 0.7 kcal/mol

Reactant: CN(C)[SiH2][C@@H]1OC(=O)[C@@H]1Br
Product: CN(C)[SiH-][C@@H]1OC(=[OH+])[C@@H]1Br
Barrier: 85.7 ± 2.1 kcal/mol
Reaction energy: 85.1 ± 2.1 kcal/mol

Reactant: CN(C)[SiH2][C@@H]1OC(=O)[C@@H]1Br
Product: CN(C)[SiH2]C1OC(O)=C1Br
Barrier: 92.7 ± 0.7 kcal/mol
Reaction energy: 30.7 ± 0.7 kcal/mol

---

Reactant: C=C(C)CC(O)(OC)C(C)C
Product: C=C(C)C.COC(=O)C(C)C
Barrier: 41.6 ± 0.5 kcal/mol
Reaction energy: -2.6 ± 0.4 kcal/mol

Reactant: C=C(C)CC(O)(OC)C(C)C
Product: C=C(C)CC(=O)C(C)C.CO
Barrier: 49.9 ± 0.5 kcal/mol
Reaction energy: 11.5 ± 0.4 kcal/mol

Reactant: C=C(C)CC(O)(OC)C(C)C
Product: C=C(C)/C=C(\O)C(C)C.CO
Barrier: 62.9 ± 0.5 kcal/mol
Reaction energy: 19.6 ± 0.5 kcal/mol

Reactant: C=C(C)CC(O)(OC)C(C)C
Product: C=C(C)/C=C(/OC)C(C)C.O
Barrier: 69.8 ± 0.4 kcal/mol
Reaction energy: 18.1 ± 0.4 kcal/mol

Reactant: C=C(C)CC(O)(OC)C(C)C
Product: C=C(C)CC(=O)OC.CCC
Barrier: 85.3 ± 0.5 kcal/mol
Reaction energy: -0.4 ± 0.4 kcal/mol

---

Reactant: CCN/C(O)=C(\C)CCPC
Product: CCNC(=O)C(C)CCPC
Barrier: 46.5 ± 0.8 kcal/mol
Reaction energy: -25.6 ± 0.8 kcal/mol

Reactant: CCN/C(O)=C(\C)CCPC
Product: C=C(C)C(=O)NCC.CPC
Barrier: 56.9 ± 0.8 kcal/mol
Reaction energy: -5.3 ± 0.8 kcal/mol

Reactant: CCN/C(O)=C(\C)CCPC
Product: CC/N=C(\O)C(C)CCPC
Barrier: 60.8 ± 0.8 kcal/mol
Reaction energy: -10.2 ± 0.8 kcal/mol

Reactant: CCN/C(O)=C(\C)CCPC
Product: CCNC1=C(C)CCP1C.O
Barrier: 75.5 ± 0.8 kcal/mol
Reaction energy: -7.7 ± 0.8 kcal/mol

---

Reactant: BCN/C=C/O.OCSC#CS
Product: BCNC(CO)C(=C=S)SCO
Barrier: 5.6 ± 0.8 kcal/mol
Reaction energy: -37.1 ± 0.8 kcal/mol

---

Reactant: NC1(N)NC1CO
Product: C=C1NC1(N)N.O
Barrier: 82.8 ± 0.5 kcal/mol
Reaction energy: 23.4 ± 0.5 kcal/mol

---

Reactant: C[C@@H]1C(=O)N(C)NC[C@@]1(C)Cl
Product: CC1=CNN(C)C(=O)C1C.Cl
Barrier: 53.9 ± 0.8 kcal/mol
Reaction energy: 17.7 ± 0.8 kcal/mol

Reactant: C[C@@H]1C(=O)N(C)NC[C@@]1(C)Cl
Product: CC1=C(O)N(C)NCC1(C)Cl
Barrier: 67.3 ± 0.8 kcal/mol
Reaction energy: 19.3 ± 0.8 kcal/mol

Reactant: C[C@@H]1C(=O)N(C)NC[C@@]1(C)Cl
Product: C[C@@H]1[C@]2(O)N(C)N2C[C@@]1(C)Cl
Barrier: 75.0 ± 0.8 kcal/mol
Reaction energy: 29.6 ± 0.8 kcal/mol

Reactant: C[C@@H]1C(=O)N(C)NC[C@@]1(C)Cl
Product: C/N=C(\O)[C@@H](C)[C@](C)(Cl)C=N
Barrier: 77.8 ± 0.8 kcal/mol
Reaction energy: 4.2 ± 0.8 kcal/mol

Reactant: C[C@@H]1C(=O)N(C)NC[C@@]1(C)Cl
Product: C=NN(C)C(=O)[C@@H](C)[C@H](C)Cl
Barrier: 86.1 ± 2.2 kcal/mol
Reaction energy: 10.5 ± 0.8 kcal/mol

Reactant: C[C@@H]1C(=O)N(C)NC[C@@]1(C)Cl
Product: C=NNC[C@@](C)(Cl)[C@H](C)[C]O
Barrier: 123.1 ± 0.8 kcal/mol
Reaction energy: 82.2 ± 0.8 kcal/mol